Lowest calculated barriers found (gas phase, electronic energies; products apart; ±0.4 kcal/mol)

From CCO[C@@]1(O)CC[C@@H](C)O1

| product | reaction energy (kcal/mol) | barrier (kcal/mol) | kind |
|---|---|---|---|
| CCOC(=O)CCC(C)O | -8.6 | 34.2 |  |
| CC1CCC(=O)O1.CCO | +1.0 | 37.6 | loss of ethanol |
| CCOC1=CCC(C)O1.O | +21.8 | 57.1 | loss of water |
| CC1CC=C(O)O1.CCO | +25.9 | 62.6 | loss of ethanol |
| C=CCCC(O)(O)OCC | +11.9 | 68.4 |  |
| C=C.CC1CCC(O)(O)O1 | +16.6 | 70.8 | loss of ethylene |
| CCOC(=O)OC(C)CC | -13.1 | 77.1 |  |
| C/C=C\CC(O)(O)OCC | +9.8 | 87.0 |  |